Substitution at oxygen: 12 computed examples (electronic energies, gas phase; reactants and products apart; closed-shell steps only; ±0.8 kcal/mol)

barrier, reaction energy in kcal/mol
C#[N+][O-].CP(C)c1ccc[nH]1 | C#N.CP(C)(=O)c1ccc[nH]1 | 37.5 | -87.0
C=[N+](C)[O-].COCc1ccc[nH]1 | C=NC.C[O+]([O-])Cc1ccc[nH]1 | 64.8 | 58.9
C=[N+](C)[O-].COCc1ccc[nH]1 | C=NC.COCC1=CC=C[NH+]1[O-] | 70.7 | 50.8
C=[N+](C)[O-].OCc1ccc[nH]1 | C=NC.[O-][NH+]1C=CC=C1CO | 62.6 | 45.4
CNC.O=[N+]([O-])c1ccc[nH]1 | C[NH+](C)[O-].O=Nc1ccc[nH]1 | 64.6 | 35.5
CS(=O)c1ccc[nH]1.P | CSc1ccc[nH]1.O=[PH3] | 52.7 | -28.3
C=[O+][O-].ClCc1ccc[nH]1 | C=O.[O-][NH+]1C=CC=C1CCl | 17.3 | -11.7
CS(=O)c1ccc[nH]1.O=[N+]([O-])O | CS(=O)(=O)c1ccc[nH]1.O=NO | 56.1 | -39.5
C#[N+][O-].c1c[nH]c(-c2cccs2)c1 | C#N.[O-][NH+]1C=CC=C1c1cccs1 | 60.3 | 29.2
C=[N+](C)[O-].CSc1ccc[nH]1 | C=NC.CS(=O)c1ccc[nH]1 | 50.6 | -15.9
C=[N+](C)[O-].CSc1ccc[nH]1 | C=NC.CSC1=CC=C[NH+]1[O-] | 70.8 | 49.2
C#[N+][O-].OB(O)c1ccc[nH]1 | C#N.[O-][NH+]1C=CC=C1B(O)O | 64.8 | 24.6